Loss of methanol: 12 computed examples (gas phase, no zero-point energy; products apart, ions in contact; closed-shell steps only; machine-learned potential)

reaction energy, barrier in kcal/mol
COC([O-])(CS)Cc1ccc(Cl)cc1>>CO.O=C(C[S-])Cc1ccc(Cl)cc1  -14.3 ± 1.0  6.8 ± 1.0
CC#CSC1(OC)CCN1C>>CC#CSC1=CCN1C.CO  28.4 ± 0.8  62.6 ± 0.8
CO[C@@]1(C)C[C@H]2S[C@H]21>>C=C1C[C@H]2S[C@@H]12.CO  21.4 ± 0.6  71.2 ± 0.6
COC(O)(Cl)Cl>>CO.O=C(Cl)Cl  6.4 ± 0.4  43.5 ± 0.4
CONC(C)N=C=S>>CC(=N)N=C=S.CO  -24.7 ± 0.6  60.9 ± 0.6
CO[C@@]1(CF)CC[C@@H](C)O1>>CC1CC/C(=C/F)O1.CO  24.9 ± 0.7  69.1 ± 0.7
COC(S)(Cl)CN>>CO.N/C=C(/S)Cl  15.4 ± 0.5  80.4 ± 0.5
C/C=C/C(C)(CC)OC>>C/C=C/C(C)=C/C.CO  12.5 ± 0.4  65.9 ± 0.4
COC(C)([O-])CS>>CC(=O)C[S-].CO  -18.9 ± 0.5  4.0 ± 0.5
COCC(N)C=[N+](C)C>>CO.C[N+](C)=CC1CN1  20.7 ± 0.6  89.4 ± 0.7
COC(O)=C(C)C>>CC(C)=C=O.CO  14.8 ± 0.3  43.4 ± 0.3
COC([O-])(CO)CSC>>CO.CSCC(=O)C[O-]  4.6 ± 0.6  10.1 ± 0.7